Computed activation energies (gas phase, no zero-point energy; closed-shell steps only)

CC[C:3](=C=[C:4]=O)[S:2]C(N)=[CH2:1]>>CC[C:3]#C[C:4](=O)[CH2:1]C(N)=[S:2]
broken S2–C3; formed C1–C4
barrier 77 ± 3 kJ/mol

C=[C:1]([NH2:2])[S:3]C(CC)=[C:4]=C=O>>C=[C:1]=[NH:2].CCC(=[S:3])[CH:4]=C=O
broken C1–S3, N2–H5; formed C4–H5
barrier 137 ± 3 kJ/mol

C=C(SC(CC)=[C:2]=[C:3]=O)[NH2:1]>>C=C1SC(CC)=[CH:2][C:3](=O)[NH:1]1
broken N1–H4; formed N1–C3, C2–H4
barrier 235 ± 3 kJ/mol

COC[c:1]1cccc[n+]1[BH2-:2]C>>COC[CH:1]1C=CC=CN1[BH:2]C
broken B2–H3; formed C1–H3
barrier 183 ± 4 kJ/mol

C[C@H:1](O)[C@H:2](ON)[F:3]>>C/[C:1](O)=[CH:2]\ON.[FH:3]
broken C1–H4, C2–F3; formed F3–H4
barrier 233 ± 2 kJ/mol

NO[C@H](F)[C@H:2]([CH3:1])[OH:3]>>NOC(F)[CH:2]=[CH2:1].[OH2:3]
broken C1–H4, C2–O3; formed O3–H4
barrier 324 ± 2 kJ/mol

C[C@H:1]([OH:2])[C@@H:3](F)ON>>C/[CH:1]=[C:3](/F)ON.[OH2:2]
broken C1–O2, C3–H4; formed O2–H4
barrier 357 ± 2 kJ/mol

C[C@H:1](O)[C@@H:2](F)[O:3]N>>C/[C:1](O)=[CH:2]/F.N[OH:3]
broken C1–H4, C2–O3; formed O3–H4
barrier 360 ± 2 kJ/mol

C=COC#C[C:1](C)(C=[CH2:2])[CH2:3][NH2:4]>>C=COC#C/[C:1](C)=C\[CH3:2].[CH2:3]=[NH:4]
broken C1–C3, N4–H5; formed C2–H5
barrier 213 ± 3 kJ/mol

CC(C)[C:1]1([C:2](=O)[Cl:3])[CH2:4][O:5]1>>CC(C)[C:1]([CH2:4][Cl:3])=[O:5].[O+]#[C-:2]
broken C1–C2, C2–Cl3, C4–O5; formed Cl3–C4
barrier 213 ± 3 kJ/mol

CC(C)[C:1]1([C:2](=O)[Cl:3])O[CH2:4]1>>CC(C)[C:1]1([Cl:3])O[CH2:4][C:2]1=O
broken C1–C4, C2–Cl3; formed C1–Cl3, C2–C4
barrier 230 ± 3 kJ/mol

CC(C)[C:1]1(C(=O)Cl)[CH2:2][O:3]1>>CC(C)[CH:1](C(=O)Cl)[CH:2]=[O:3]
broken C1–O3, C2–H4; formed C1–H4
barrier 245 ± 9 kJ/mol

C[CH:1](C)[C:2]1(C(=O)Cl)[CH2:3][O:4]1>>C[CH:1](C)[CH2:3][C:2](C(=O)Cl)=[O:4]
broken C1–C2, C3–O4; formed C1–C3
barrier 271 ± 9 kJ/mol

C[CH:1](C)[C:2]1(C(=O)Cl)C[O:3]1>>C[C:1](C)=[C:2](C[OH:3])C(=O)Cl
broken C1–H4, C2–O3; formed O3–H4
barrier 285 ± 3 kJ/mol

CC([CH3:1])[C:2]1(C(=O)Cl)C[O:3]1>>C[C@H]1[CH2:1][C@@:2]1(C[OH:3])C(=O)Cl
broken C1–H4, C2–O3; formed C1–C2, O3–H4
barrier 308 ± 3 kJ/mol

C[C@:1]1([NH:2][OH:3])[C@@H](F)N[C@H:4]1[NH2:5]>>C[C:1](C(F)N[CH:4]=[NH:5])=[NH:2].[OH2:3]
broken C1–C4, N2–O3, N5–H6; formed O3–H6
barrier 218 ± 3 kJ/mol